Calculated relative energies of isomers, kJ/mol (electronic energies, gas phase; best shapes found; ±1.8 kJ/mol)

CC(=O)OC1CCCC1 < CC(=O)[C@@H]1CC[C@H](O)C1 < C[C@@]1(O)O[C@H]2CC[C@@H]1C2 < CC(O)(O)C1CC=CC1 < C=C(O)[C@@H]1CC[C@H](O)C1
0, 37, 45, 64, 89

---

C=C1SC(O)CC1=S < C=C(SC=O)C(C)=S < CC(=S)C(=S)CC=O < CC(=S)C(=S)/C=C/O < C=C(S)C(=S)CC=O < OC1CC2=C(CS2)S1 < C=C(S)C(=S)/C=C/O
0, 35, 40, 50, 52, 58, 66

---

CC(O)(O)CNCO < CC(O)(O)CCNO < CC(O)(O)CC[NH2+][O-]
0, 124, 204

---

CSCC(=O)F < COC(=S)CF < COC1(F)CS1 < COC(F)C=S < CO/C(F)=C\S < C=C(OC)SF
0, 94, 126, 135, 142, 198